Lowest calculated barriers found (gas phase, no zero-point energy; products apart; closed-shell steps only; machine-learned potential)

Reactant: CNC(C)B(C)/C=C(/C)O
Product: CNC(C)B(C)CC(C)=O
Reaction energy: -3.6 ± 0.7 kcal/mol
Barrier: 47.4 ± 0.7 kcal/mol

Reactant: CNC(C)B(C)/C=C(/C)O
Product: C=C[B-](C)(/C=C(/C)O)[NH2+]C
Reaction energy: -4.0 ± 0.7 kcal/mol
Barrier: 73.4 ± 0.7 kcal/mol

Reactant: CNC(C)B(C)/C=C(/C)O
Product: C.CNC(C)B(C)C=C=O
Reaction energy: +6.6 ± 0.7 kcal/mol
Barrier: 87.2 ± 0.7 kcal/mol

Reactant: CN[SiH](Br)/C=C/O
Product: CN[SiH](Br)CC=O
Reaction energy: -6.7 ± 0.5 kcal/mol
Barrier: 58.8 ± 0.5 kcal/mol

Reactant: CN[SiH](Br)/C=C/O
Product: C/N=[SiH]\Br.C=CO
Reaction energy: +57.7 ± 0.5 kcal/mol
Barrier: 72.0 ± 0.5 kcal/mol

Reactant: CN[SiH](Br)/C=C/O
Product: C#C[SiH](Br)NC.O
Reaction energy: +26.5 ± 0.5 kcal/mol
Barrier: 79.9 ± 0.5 kcal/mol

Reactant: CN[SiH](Br)/C=C/O
Product: CN1[C@H](CO)[Si@@H]1Br
Reaction energy: +37.2 ± 0.5 kcal/mol
Barrier: 90.5 ± 2.1 kcal/mol

Reactant: B[SiH2]C1(CC)NS1
Product: B[SiH2]/C(CC)=[NH+]\[S-]
Reaction energy: -3.2 ± 0.5 kcal/mol
Barrier: 26.4 ± 0.5 kcal/mol

Reactant: B[SiH2]C1(CC)NS1
Product: [BH2-]=[SiH]C1(CC)[NH2+]S1
Reaction energy: +34.1 ± 0.5 kcal/mol
Barrier: 48.9 ± 0.5 kcal/mol

Reactant: B[SiH2]C1(CC)NS1
Product: B[SiH2]/C(=C\C)SN
Reaction energy: -6.3 ± 0.5 kcal/mol
Barrier: 76.4 ± 0.5 kcal/mol

Reactant: C[C@H](N)[C@H](Br)SC#C[C@H](N)O
Product: C[C@H](N)[C@H](Br)SC#CC=O.N
Reaction energy: +8.9 ± 0.8 kcal/mol
Barrier: 42.1 ± 0.8 kcal/mol

Reactant: C[C@H](N)[C@H](Br)SC#C[C@H](N)O
Product: Br.C/C(N)=C/SC#CC(N)O
Reaction energy: +11.0 ± 0.8 kcal/mol
Barrier: 46.1 ± 0.8 kcal/mol

Reactant: C[C@H](N)[C@H](Br)SC#C[C@H](N)O
Product: C[C@H](N)[C@H](Br)SC#CC=N.O
Reaction energy: +10.4 ± 0.8 kcal/mol
Barrier: 53.4 ± 0.8 kcal/mol

Reactant: C[C@H](N)[C@H](Br)SC#C[C@H](N)O
Product: C#CS[C@@H](Br)[C@H](C)N.NC=O
Reaction energy: +0.4 ± 0.8 kcal/mol
Barrier: 53.5 ± 0.8 kcal/mol